Calculated relative energies of isomers, kcal/mol (electronic energies, gas phase; best shapes found; ±0.6 kcal/mol)

CC(=O)CC(C=O)CCCO  0.0
CC1(O)CC(CCCO)=CO1  3.5
CC1=C[C@@H](CCCO)[C@H](O)O1  3.7
CC(=O)C/C(=C\O)CCCO  8.0
C=C(O)CC(C=O)CCCO  11.6

---

CC(O)c1ccccn1  0.0
C=CC1(O)CC=CC=N1  33.5
C[C@@H]1O[C@]12C=CC=CN2  37.1
C[C@@H]1O[C@]12CC=CC=N2  42.6

---

S[C@@H]1C[C@@H]2CC[C@H]1O2  0.0
O=CC(S)CC1CC1  19.9
O[C@@H]1S[C@H]1CC1CC1  26.1
O/C=C(/S)CC1CC1  27.8

---

FCCc1ccoc1  0.0
O=CC=C=CCCF  27.7
C#CC(C=O)CCF  33.0
C#C/C(=C/O)CCF  34.9
FCCC1=C=COC1  65.3

---

C[Si](C)(C)CC(=O)OO  0.0
C=C(OO)O[Si](C)(C)C  6.2
C[Si](C)(C)/C=C(\O)OO  27.9

---

C/N=C1\C(=S)OCN1C  0.0
C/N=C(\C=S)N(C)C=O  1.4
CN1CON(C)C1=C=S  64.8
C=[N+]1CON(C)/C1=C\[S-]  68.9
C=NOCN(C)C#CS  74.5